Isomers by computed energy, kJ/mol (electronic energies, gas phase; best shapes found; ±2 kJ/mol)

isomer,energy
CC1(C)C=C(Cl)SN1,0
C=C(Cl)SN=C(C)C,32
CC1(C)NC1C(=S)Cl,39
CC1(C)CC(Cl)=S=N1,82
CC1(C)C=C(SCl)N1,83